Computed reactions, easiest found (electronic energies, gas phase; relative to separate molecules)

reactant: CCc1ccc[nH]1.Oc1ccccc1
product: CCC1=CC[C@@H]([C@H]2C=CC=CC2=O)N1
barrier: 1.68 ± 0.04 eV
reaction energy: 0.63 ± 0.04 eV

reactant: CCc1ccc[nH]1.Oc1ccccc1
product: CCC1=CC(Oc2ccccc2)CN1
barrier: 2.01 ± 0.05 eV
reaction energy: 0.32 ± 0.04 eV

reactant: CCc1ccc[nH]1.Oc1ccccc1
product: CCC1=CCC(Oc2ccccc2)N1
barrier: 2.20 ± 0.04 eV
reaction energy: 0.11 ± 0.04 eV

reactant: FC(F)(F)c1ccc[nH]1.Oc1ccccc1
product: O=C1C=CC=C[C@@H]1[C@@H]1C=C(C(F)(F)F)NC1
barrier: 1.86 ± 0.05 eV
reaction energy: 0.83 ± 0.05 eV

reactant: FC(F)(F)c1ccc[nH]1.Oc1ccccc1
product: OC1=C[C@@H]2[C@@H]3C=C[C@@](C(F)(F)F)(N3)[C@@H]2C=C1
barrier: 2.00 ± 0.05 eV
reaction energy: 1.10 ± 0.05 eV

reactant: C=P.Fc1ccc(-c2ccc[nH]2)cc1
product: FC1=C[C@@H]2PC[C@H]1C=C2c1ccc[nH]1
barrier: 0.80 ± 0.04 eV
reaction energy: -0.34 ± 0.04 eV

reactant: C=P.Fc1ccc(-c2ccc[nH]2)cc1
product: F[C@]12C=C[C@](c3ccc[nH]3)(C=C1)PC2
barrier: 0.80 ± 0.04 eV
reaction energy: -0.28 ± 0.04 eV

reactant: C=P.Fc1ccc(-c2ccc[nH]2)cc1
product: Fc1ccc(C2=NC=CC2CP)cc1
barrier: 1.36 ± 0.04 eV
reaction energy: -0.46 ± 0.04 eV

reactant: C=P.Fc1ccc(-c2ccc[nH]2)cc1
product: C=PC1CC(F)=CC=C1c1ccc[nH]1
barrier: 1.87 ± 0.04 eV
reaction energy: 0.15 ± 0.04 eV

reactant: C=P.Fc1ccc(-c2ccc[nH]2)cc1
product: CPC1C=C=C(c2ccc(F)cc2)N1
barrier: 2.89 ± 0.05 eV
reaction energy: 1.52 ± 0.04 eV

reactant: C=P.c1c[nH]c(-c2ccco2)c1
product: CPC1C=NC(c2ccco2)=C1
barrier: 1.34 ± 0.04 eV
reaction energy: -0.64 ± 0.04 eV

reactant: C=P.c1c[nH]c(-c2ccco2)c1
product: PCC1C=CN=C1c1ccco1
barrier: 1.39 ± 0.04 eV
reaction energy: -0.42 ± 0.04 eV

reactant: C=P.c1c[nH]c(-c2ccco2)c1
product: C=P[C@@H]1C=C[C@@H](c2ccco2)N1
barrier: 1.81 ± 0.04 eV
reaction energy: 0.27 ± 0.04 eV

reactant: C=P.c1c[nH]c(-c2ccco2)c1
product: CPn1cccc1-c1ccco1
barrier: 1.84 ± 0.04 eV
reaction energy: -1.32 ± 0.04 eV

reactant: C=P.c1c[nH]c(-c2ccco2)c1
product: PCn1cccc1-c1ccco1
barrier: 1.91 ± 0.04 eV
reaction energy: -0.76 ± 0.04 eV

reactant: C=P.c1c[nH]c(-c2ccco2)c1
product: CPC1C=C=C(c2ccco2)N1
barrier: 3.00 ± 0.04 eV
reaction energy: 1.45 ± 0.04 eV

reactant: C=P.Clc1ccc(-c2ccc[nH]2)cc1
product: ClC1=C[C@@H]2CP[C@@H]3C=CNC3=C2C=C1
barrier: 0.90 ± 0.05 eV
reaction energy: -0.01 ± 0.04 eV

reactant: C=P.Clc1ccc(-c2ccc[nH]2)cc1
product: PCC1C=NC(c2ccc(Cl)cc2)=C1
barrier: 1.70 ± 0.05 eV
reaction energy: -0.37 ± 0.04 eV

reactant: C=P.Clc1ccc(-c2ccc[nH]2)cc1
product: CPn1cccc1-c1ccc(Cl)cc1
barrier: 1.80 ± 0.04 eV
reaction energy: -1.38 ± 0.04 eV

reactant: C=P.Clc1ccc(-c2ccc[nH]2)cc1
product: C=P[C@]1(Cl)C=C[C@@H](c2ccc[nH]2)C=C1
barrier: 2.07 ± 0.04 eV
reaction energy: 0.46 ± 0.04 eV

reactant: C=P.Clc1ccc(-c2ccc[nH]2)cc1
product: C=P[C@@H]1C=C(Cl)C=C[C@H]1c1ccc[nH]1
barrier: 3.91 ± 0.04 eV
reaction energy: 0.41 ± 0.04 eV

reactant: Brc1ccc[nH]1.C=P
product: Br[C@@]12C=C[C@@H](N1)PC2
barrier: 0.50 ± 0.03 eV
reaction energy: -0.70 ± 0.02 eV

reactant: Brc1ccc[nH]1.C=P
product: CPC1C=NC(Br)=C1
barrier: 1.24 ± 0.03 eV
reaction energy: -0.70 ± 0.02 eV

reactant: Brc1ccc[nH]1.C=P
product: PCC1C=CN=C1Br
barrier: 1.47 ± 0.03 eV
reaction energy: -0.51 ± 0.02 eV

reactant: Brc1ccc[nH]1.C=P
product: PCC1C=NC(Br)=C1
barrier: 1.62 ± 0.03 eV
reaction energy: -0.36 ± 0.02 eV

reactant: C=P.Cc1ccc[nH]1
product: CPC1C=CN=C1C
barrier: 1.27 ± 0.03 eV
reaction energy: -0.76 ± 0.02 eV

reactant: C=P.Cc1ccc[nH]1
product: CPC1C=NC(C)=C1
barrier: 1.34 ± 0.03 eV
reaction energy: -0.73 ± 0.02 eV

reactant: C=P.Cc1ccc[nH]1
product: C=C1NC=CC1CP
barrier: 1.34 ± 0.02 eV
reaction energy: -0.15 ± 0.02 eV

reactant: C=P.Cc1ccc[nH]1
product: CC1=NC=CC1CP
barrier: 1.44 ± 0.03 eV
reaction energy: -0.45 ± 0.02 eV

reactant: C=P.Cc1ccc[nH]1
product: CC1=CC(CP)C=N1
barrier: 1.62 ± 0.03 eV
reaction energy: -0.40 ± 0.02 eV

reactant: C=P.Cc1ccc[nH]1
product: C=P[C@@H]1C=C[C@@H](C)N1
barrier: 1.69 ± 0.03 eV
reaction energy: 0.10 ± 0.02 eV

reactant: C=P.Cc1ccc[nH]1
product: CPn1cccc1C
barrier: 1.76 ± 0.02 eV
reaction energy: -1.41 ± 0.02 eV

reactant: C=P.CS(=O)c1ccc[nH]1
product: CS(=O)C12C=CC(CP1)N2
barrier: 0.52 ± 0.03 eV
reaction energy: -0.55 ± 0.03 eV

reactant: C=P.CS(=O)c1ccc[nH]1
product: CPC1C=CN=C1S(C)=O
barrier: 1.26 ± 0.03 eV
reaction energy: -0.57 ± 0.03 eV

reactant: C=P.CS(=O)c1ccc[nH]1
product: [CH2-][S+](OPC)c1ccc[nH]1
barrier: 1.48 ± 0.03 eV
reaction energy: -0.50 ± 0.03 eV

reactant: C=P.CS(=O)c1ccc[nH]1
product: CS[C@@]12NC=C[C@@H]1CPO2
barrier: 1.90 ± 0.03 eV
reaction energy: -2.15 ± 0.03 eV

reactant: C=P.CS(=O)c1ccc[nH]1
product: C[S+]1OCPC2C=CN[C-]21
barrier: 2.25 ± 0.03 eV
reaction energy: 1.04 ± 0.03 eV